Isomers by computed energy, kcal/mol (gas phase, electronic energies; best shapes found; from a machine-learned potential, ±0.6 kcal/mol)

O=C(S)C1(F)CC1 < FC1=C(S)OCC1 < OCCC(F)=C=S
0, 9, 25

C=C1CC=C1[SiH3] < C=C=C([SiH3])C=C < C=C1C[C@@H]2[SiH2][C@H]12 < [SiH3][C@@]12C=C[C@@H]1C2 < CC1=CC=C1[SiH3] < CC12CC1=C2[SiH3]
0, 1, 9, 17, 30, 41

C/N=C(\C)C(C=N)CC#N ≈ CN/C(C)=C(/C=N)CC#N ≈ C=C(NC)/C(=C\N)CC#N
0, 0, 0

CCC1=NCCC1(C)O < C/C=C1/NCCC1(C)O ≈ CC/C=N/CCC(C)=O < CC/N=C(/CC)C(C)=O ≈ CC[C@@]12NCC[C@]1(C)O2
0, 8, 8, 12, 12

C/C(N)=C\C(=O)C(C)(C)F < CC(=N)CC(=O)C(C)(C)F < CC(C)(F)C(=O)[C@@H]1C[C@H]1N < CC1(N)C=C(C(C)(C)F)O1 < C/C(N)=C\[C@@]1(O)C[C@@]1(C)F < C=C([NH3+])/C=C(\[O-])C(C)(C)F < CC([NH3+])=C=C([O-])C(C)(C)F
0, 4, 17, 27, 32, 49, 64

COC(C)(C)Cl < COCC(C)Cl < COCCCCl
0, 6, 8